Substituent effects on [R]C=C=C with cyanomethanide (addition), computed (electronic energies, gas phase; relative to the pair in contact; lowest routes found; machine-learned potential, ±0.6 kcal/mol)

R = chloro: C=C=CCl.[CH2-]C#N → C=[C-]C(Cl)CC#N

| R | barrier (kcal/mol) | reaction energy (kcal/mol) |
|---|---|---|
| chloro | 11.2 | -12.1 |
| propargyl | 13.8 | -11.1 |
| methylthio | 14.2 | -6.5 |
| methyl | 14.5 | -9.1 |
| isopropenyl | 14.9 | -6.3 |
| methoxymethyl | 14.9 | -8.7 |
| amino | 15.4 | -5.6 |
| ethyl | 16.4 | -8.9 |
| hydroxymethyl | 16.9 | -7.2 |
| isopropyl | 18.9 | -8.2 |